Calculated start, saddle point and product (gas phase, electronic energies; from a machine-learned potential, ±0.6 kcal/mol)

C=C(C)/C(O)=C(\C)N → CC1=C(O)C(C)(N)C1 (ring closure (ring of 4))

19
reactant, positions in Å
C -0.839 -1.235 1.347
C -0.809 0.013 0.860
C -1.979 0.948 1.008
C 0.374 0.541 0.163
O 0.823 1.792 0.587
C 1.007 0.007 -0.895
C 0.597 -1.248 -1.595
N 2.061 0.697 -1.506
H 0.019 -1.886 1.264
H -1.727 -1.624 1.828
H -2.352 1.246 0.028
H -1.693 1.865 1.525
H -2.785 0.475 1.565
H 0.759 1.825 1.544
H 0.512 -1.056 -2.664
H -0.352 -1.621 -1.224
H 1.347 -2.031 -1.459
H 2.773 0.091 -1.882
H 2.450 1.418 -0.919

19
transition state, 38.2 kcal/mol above the reactant
C -0.237 -1.052 1.006
C -0.748 0.267 0.798
C -2.027 0.850 1.321
C 0.157 0.835 -0.051
O 0.498 2.156 -0.236
C 0.921 -0.206 -0.677
C 0.332 -1.104 -1.732
N 2.273 0.012 -0.864
H 0.726 -1.174 1.482
H -0.904 -1.908 1.102
H -2.769 0.976 0.531
H -1.863 1.835 1.767
H -2.452 0.217 2.096
H 0.142 2.661 0.499
H 0.530 -0.676 -2.720
H -0.740 -1.201 -1.595
H 0.780 -2.098 -1.701
H 2.810 -0.724 -1.285
H 2.759 0.547 -0.166

19
product, 7.3 kcal/mol relative to the reactant
C -0.144 -1.003 0.574
C -0.710 0.391 0.793
C -1.769 0.902 1.700
C 0.073 0.920 -0.159
O 0.272 2.141 -0.708
C 0.747 -0.363 -0.562
C 0.415 -0.852 -1.957
N 2.187 -0.352 -0.387
H 0.443 -1.408 1.400
H -0.856 -1.756 0.227
H -2.720 0.401 1.516
H -1.926 1.973 1.567
H -1.511 0.731 2.746
H -0.312 2.773 -0.282
H 0.865 -0.196 -2.701
H -0.662 -0.875 -2.109
H 0.805 -1.861 -2.108
H 2.565 -1.281 -0.529
H 2.425 -0.068 0.556

Bond lengths, start to saddle to product (Å; atoms in order): C1–C6 3.16, 2.21, 1.58


CC[C@]1(C)S[C@@](N)(F)S1 → CCC(C)=S.NC(F)=S (retro-[2+2] cycloaddition)

19
reactant, positions in Å
C 0.047 -2.069 -0.730
C -0.724 -1.406 0.398
C -0.496 0.090 0.603
C -1.336 0.611 1.756
S 1.271 0.548 0.788
C 0.940 1.704 -0.605
N 1.761 1.695 -1.754
F 0.959 2.995 -0.143
S -0.733 1.090 -0.922
H -0.225 -1.643 -1.694
H -0.176 -3.134 -0.755
H 1.120 -1.949 -0.593
H -1.798 -1.549 0.246
H -0.483 -1.893 1.348
H -1.068 0.089 2.677
H -2.394 0.436 1.554
H -1.175 1.677 1.897
H 1.869 0.757 -2.111
H 2.667 2.098 -1.552

19
transition state, 37.4 kcal/mol above the reactant
C 0.260 -1.813 -0.824
C -0.595 -1.336 0.335
C -0.360 0.101 0.793
C -1.375 0.502 1.853
S 1.305 0.512 1.245
C 0.658 1.909 -0.958
N 1.597 1.295 -1.626
F 0.880 3.184 -0.782
S -0.924 1.294 -0.699
H 0.005 -1.275 -1.741
H 0.092 -2.871 -1.016
H 1.316 -1.672 -0.591
H -1.655 -1.466 0.096
H -0.387 -1.949 1.216
H -1.201 -0.131 2.724
H -2.403 0.357 1.509
H -1.229 1.537 2.149
H 1.507 0.292 -1.697
H 2.533 1.673 -1.576

19
product, 2.5 kcal/mol relative to the reactant
C 0.501 -1.741 -0.770
C -0.422 -1.448 0.394
C 0.046 -0.441 1.405
C -0.987 -0.069 2.423
S 1.540 0.210 1.434
C -0.056 2.220 -1.843
N 1.193 1.878 -1.544
F -0.052 3.088 -2.863
S -1.448 1.723 -1.165
H 0.599 -0.870 -1.416
H 0.097 -2.556 -1.369
H 1.494 -2.021 -0.424
H -1.398 -1.107 0.036
H -0.622 -2.363 0.963
H -1.510 -0.956 2.783
H -1.724 0.566 1.925
H -0.552 0.479 3.252
H 1.370 1.253 -0.771
H 1.956 2.302 -2.039

Changing bonds at start, saddle and product (Å; atoms numbered as listed): C3–S9 1.84, 1.99, 3.68; S5–C6 1.84, 2.69, 4.16


CO[Si](C)(C)CC(C)P → C/C=C/[Si](C)(C)OC.P

26
reactant, positions in Å
C 0.007 -1.957 2.028
O 0.813 -1.588 0.926
Si 1.100 -0.023 0.505
C 2.232 -0.113 -0.962
C 1.895 0.886 1.926
C -0.482 0.885 0.065
C -1.214 0.484 -1.223
C -2.311 1.491 -1.562
P -2.011 -1.188 -1.025
H 0.033 -3.040 2.119
H 0.378 -1.521 2.958
H -1.031 -1.648 1.882
H 3.186 -0.562 -0.684
H 1.796 -0.723 -1.754
H 2.431 0.880 -1.369
H 1.225 0.962 2.784
H 2.803 0.376 2.252
H 2.167 1.901 1.635
H -0.209 1.946 -0.012
H -1.180 0.829 0.909
H -0.504 0.446 -2.051
H -3.046 1.541 -0.758
H -1.883 2.486 -1.688
H -2.833 1.226 -2.482
H -2.456 -1.327 -2.359
H -0.871 -2.000 -1.207

26
transition state, 67.0 kcal/mol above the reactant
C 0.085 -2.004 2.149
O 0.856 -1.663 1.014
Si 1.044 -0.124 0.477
C 2.179 -0.266 -0.982
C 1.752 0.951 1.822
C -0.612 0.624 -0.023
C -0.826 1.000 -1.370
C -1.675 2.162 -1.765
P -2.528 -1.135 -0.985
H 0.072 -3.087 2.236
H 0.519 -1.585 3.060
H -0.945 -1.654 2.050
H 3.121 -0.719 -0.674
H 1.745 -0.900 -1.757
H 2.393 0.710 -1.417
H 1.076 1.016 2.675
H 2.704 0.553 2.177
H 1.923 1.965 1.460
H -1.037 1.341 0.684
H -1.405 -0.354 0.188
H -0.256 0.512 -2.151
H -2.481 2.313 -1.048
H -1.075 3.078 -1.788
H -2.106 2.027 -2.754
H -3.206 -2.393 -1.104
H -1.286 -1.720 -1.321

26
product, 19.4 kcal/mol relative to the reactant
C 0.032 -1.716 2.059
O 0.834 -1.472 0.923
Si 1.213 0.052 0.419
C 2.199 -0.184 -1.133
C 2.196 0.920 1.741
C -0.335 1.024 0.087
C -0.748 1.360 -1.144
C -1.992 2.126 -1.463
P -2.289 -1.765 -1.425
H -0.187 -2.779 2.101
H 0.550 -1.429 2.977
H -0.915 -1.171 2.005
H 3.089 -0.776 -0.920
H 1.620 -0.715 -1.890
H 2.518 0.771 -1.552
H 1.607 1.065 2.648
H 3.087 0.350 2.008
H 2.516 1.906 1.399
H -0.957 1.358 0.916
H -2.861 -1.149 -0.292
H -0.155 1.051 -2.002
H -2.532 2.393 -0.556
H -1.760 3.038 -2.014
H -2.649 1.528 -2.098
H -2.936 -3.002 -1.199
H -1.111 -2.138 -0.743

Changing bonds at start, saddle and product (Å; atoms numbered as listed): C6–H20 1.10, 1.28, 3.35; C7–P9 1.86, 2.76, 3.50; P9–H20 2.91, 1.80, 1.41